Calculated relative energies of isomers, eV (electronic energies, gas phase; best shapes found; from a machine-learned potential, ±0.02 eV)

CC1=CC(=C=O)C1=S < C=C1C=C(C=O)C1=S < C=C=CC(=C=S)C=O
0.00, 0.01, 0.26